Isomers, calculated energies in kcal/mol (gas phase, electronic energies; best shapes found; ±0.3 kcal/mol)

isomer,energy
C=C1C(=O)[C@@H]2C[C@H]12,0.0
C#CC1=CCCO1,6.3
C=CCC=C=C=O,9.1
C#C/C(O)=C/C=C,9.9
C#CC(=O)C1CC1,10.2
O=C1C=C1C1CC1,18.0